[1,2] shift of a group, calculated (gas phase, electronic energies; closed-shell steps only; machine-learned potential)

barrier in kJ/mol
[NH2+]=C(O)C(=C=C([O-])Br)CCl → N/C(O)=C(/CCl)C(Br)=C=O: 14 ± 3
C=C1CCC(Cl)(CF)SN1 → C=C1CCC(Cl)(CF)S1=N: 359 ± 9
CO/C=C(/Cl)N(C)C → CC([O-])C(Cl)=[N+](C)C: 283 ± 3
CCC(Cl)[N+](=O)[O-] → CCC(Cl)ON=O: 260 ± 2
O=[N+]([O-])CCCCl → O=NOCCCCl: 271 ± 2
CCS[C@@H]1OCC[C@H]1F → CC[S+]1[CH-]C(F)CCO1: 343 ± 9
FC1(Cl)N=NCCP1Br → F/C(Cl)=[N+]1\[N-]CCP1Br: 212 ± 9
O=[N+]([O-])C(Cl)CCCCl → O=NOC(Cl)CCCCl: 260 ± 3
O=[N+]([O-])C(Cl)CCC1CC1 → O=NOC(Cl)CCC1CC1: 259 ± 3
CCCC/N=C(/C)SN → CCCC/N=C(/C)[NH2+][S-]: 194 ± 3
O=[N+]=C=[N+]([O-])[O-] → O=NC(=O)N=O: 207 ± 2
O=[N+]([O-])C(Cl)CCCF → O=NOC(Cl)CCCF: 258 ± 3